Calculated relative energies of isomers, kcal/mol (gas phase, no zero-point energy; best shapes found; ±0.6 kcal/mol)

isomer,energy
C=C[C@@](C)(C=O)C1=C[C@H]1C,0.0
CC1=C[C@@]12[C@H](C)[C@@]2(C)C=O,4.3
C=C[C@@]1(C)[C@H](O)[C@@]12C=C2C,21.2

isomer,energy
CC(F)N(C=S)CCO,0.0
OCCNC(F)CC=S,12.3
OCCN1[C@H](F)C[C@@H]1S,17.2
OCC[NH+]1C(F)CC1[S-],31.1

isomer,energy
C[C@@H]1OBO[C@](C)(Cl)N1C,0.0
CC1=[N+](C)C(C)(Cl)O[BH2-]O1,23.3
C=C1[OH+][BH2-]OC(C)(Cl)N1C,59.5
C[C-]1OBOC(C)(Cl)[NH+]1C,62.2

isomer,energy
C=Cc1ncnc(Cl)n1,0.0
C=C/C(Cl)=N/C=N\C#N,30.7
C=CC1(Cl)N=C=NC=N1,61.0

isomer,energy
NC#CC1=NCC=NC1=O,0.0
C=C/N=N/C(=C=O)C#CN,43.3
N=CC1=C(N2CC=N2)C1=O,52.5
NC#CC(=C=O)N1CC=N1,60.4

isomer,energy
CC(C)(C)NC(=O)O,0.0
CC(C)(C)N=C(O)O,21.4
CC(C)(C)OC(=N)O,22.0

isomer,energy
O=C(O)NC(F)F,0.0
OC(O)=NC(F)F,17.6
N=C(O)OC(F)F,23.8

isomer,energy
O=C1CC=C(Cl)C1,0.0
OC1=CC(Cl)=CC1,9.2
OC1=CC=C(Cl)C1,10.0
C=C/C(Cl)=C\C=O,20.0
C=C(Cl)/C=C\C=O,22.7

isomer,energy
CC1=COCO/C1=N\O,0.0
C1OCC2CON=C2O1,4.5
CC1=C(N=O)OCOC1,22.1
CC12COCOC1=NO2,26.2

isomer,energy
C=C1CSC(C)N1C,0.0
C=CSC/C(C)=N\C,14.6
C=C(C)N(C)CC=S,20.3